Calculated start, saddle point and product (electronic energies, gas phase; from a machine-learned potential, ±0.7 kcal/mol)

C=C/C(=C\N)C(C)=C(C)C → C/C=C(\C=N)C(C)=C(C)C ([1,5] hydrogen shift)

Start (Å)
C 3.1 -0.7 -1.0
C 1.8 -0.3 -1.0
C 0.9 -0.2 0.1
C 1.3 0.2 1.3
N 2.6 0.5 1.8
C -0.6 -0.5 -0.1
C -0.8 -1.9 -0.5
C -1.5 0.4 -0.0
C -3.0 0.2 -0.2
C -1.3 1.9 0.3
H 3.6 -0.7 -1.9
H 3.6 -1.0 -0.1
H 1.3 -0.1 -2.0
H 0.5 0.3 2.1
H 2.6 1.1 2.5
H 3.2 0.7 1.0
H -1.8 -2.1 -0.9
H -0.1 -2.2 -1.3
H -0.6 -2.6 0.3
H -3.4 0.6 -1.1
H -3.2 -0.9 -0.2
H -3.6 0.6 0.6
H -0.2 2.1 0.3
H -1.8 2.5 -0.4
H -1.7 2.2 1.3

Saddle point (Å), 29.3 kcal/mol above the start
C 3.2 -0.2 -0.7
C 1.8 -0.3 -0.9
C 0.8 -0.3 0.1
C 1.2 0.1 1.4
N 2.5 0.4 1.7
C -0.6 -0.6 -0.1
C -0.9 -2.0 -0.4
C -1.5 0.4 -0.1
C -3.0 0.2 -0.2
C -1.2 1.8 0.2
H 3.7 0.2 -1.6
H 3.7 -0.9 -0.1
H 1.4 -0.2 -1.9
H 0.5 0.5 2.1
H 2.6 1.0 2.5
H 3.1 0.5 0.5
H -1.9 -2.2 -0.7
H -0.3 -2.4 -1.3
H -0.7 -2.7 0.4
H -3.4 0.6 -1.2
H -3.3 -0.9 -0.3
H -3.5 0.6 0.6
H -0.1 2.0 0.1
H -1.7 2.4 -0.6
H -1.5 2.2 1.2

Product (Å), 0.5 kcal/mol from the start
C 3.2 -0.1 -0.8
C 1.8 -0.3 -0.9
C 0.8 -0.2 0.1
C 1.2 0.1 1.5
N 2.4 0.1 2.0
C -0.6 -0.5 -0.1
C -0.9 -2.0 -0.4
C -1.5 0.4 -0.1
C -3.0 0.2 -0.3
C -1.2 1.9 0.1
H 3.6 0.1 -1.8
H 3.7 -0.9 -0.4
H 1.4 -0.6 -1.8
H 0.3 0.4 2.1
H 2.4 0.4 3.0
H 3.4 0.8 -0.1
H -1.9 -2.2 -0.6
H -0.3 -2.3 -1.2
H -0.6 -2.6 0.5
H -3.3 0.7 -1.2
H -3.3 -0.8 -0.3
H -3.5 0.7 0.6
H -0.1 2.1 0.1
H -1.6 2.5 -0.7
H -1.6 2.3 1.1

Changing bonds at start, saddle and product (Å; atoms numbered as listed): N5-H16 1.01, 1.32, 2.47; C1-H16 2.46, 1.38, 1.09


C/C(=C\Cl)C(C)(F)S → CC(=S)/C(C)=C/Cl.F (loss of hydrogen fluoride)

Start (Å)
C -1.7 -0.7 0.7
C -0.7 0.2 0.1
C -1.0 1.4 -0.5
Cl -2.5 2.1 -0.5
C 0.7 -0.4 0.0
C 1.6 0.3 -0.9
F 0.6 -1.7 -0.3
S 1.3 -0.3 1.8
H -2.7 -0.2 0.9
H -2.0 -1.6 0.1
H -1.4 -1.1 1.7
H -0.2 2.0 -0.9
H 1.2 0.2 -1.9
H 2.6 -0.3 -0.9
H 1.8 1.3 -0.7
H 2.5 -0.9 1.5

Saddle point (Å), 42.9 kcal/mol above the start
C -1.6 -0.7 0.9
C -0.7 0.2 0.1
C -1.1 1.2 -0.7
Cl -2.7 1.7 -0.8
C 0.8 -0.0 0.2
C 1.7 0.5 -0.9
F 0.9 -1.8 -0.2
S 1.5 -0.4 1.8
H -2.5 -0.1 1.1
H -1.8 -1.6 0.4
H -1.1 -0.9 1.9
H -0.4 1.8 -1.2
H 1.3 0.4 -1.9
H 2.7 0.0 -0.8
H 1.9 1.6 -0.7
H 1.4 -1.7 0.9

Product (Å), -0.6 kcal/mol from the start
C -1.4 -0.7 0.4
C -0.5 0.3 -0.2
C -0.9 1.3 -1.0
Cl -2.5 1.6 -1.4
C 1.0 0.1 -0.0
C 1.9 1.1 -0.6
F -0.4 -3.2 2.2
S 1.6 -1.1 0.9
H -2.5 -0.4 0.2
H -1.2 -1.7 0.1
H -1.3 -0.6 1.5
H -0.2 1.9 -1.5
H 1.9 1.1 -1.7
H 2.9 0.9 -0.3
H 1.7 2.1 -0.3
H 0.1 -2.5 1.8

Bond lengths, start to saddle to product (Å; atoms in order): C5-F7 1.40, 1.81, 4.21; S8-H16 1.34, 1.60, 2.23; F7-H16 2.75, 1.20, 0.93


CCC(Cl)(C(=O)SC)C(C)C → C/C=C(\C(=O)SC)C(C)C.Cl (loss of hydrogen chloride)

Start (Å)
C 1.4 -2.1 1.0
C 1.4 -0.6 0.8
C 0.5 -0.1 -0.4
Cl 1.2 -0.7 -1.9
C -0.9 -0.8 -0.2
O -1.3 -1.6 -1.0
S -1.8 -0.2 1.2
C -3.2 -1.3 1.0
C 0.4 1.4 -0.4
C 1.7 2.1 -0.5
C -0.5 1.9 -1.5
H 2.1 -2.4 1.7
H 1.6 -2.6 0.1
H 0.4 -2.5 1.3
H 2.4 -0.3 0.6
H 1.0 -0.1 1.7
H -2.9 -2.3 1.2
H -3.7 -1.2 0.1
H -3.9 -1.0 1.8
H -0.1 1.7 0.6
H 1.6 3.2 -0.5
H 2.3 1.8 -1.3
H 2.3 1.9 0.4
H -0.7 3.0 -1.4
H -1.5 1.4 -1.5
H -0.1 1.7 -2.5

Saddle point (Å), 58.0 kcal/mol above the start
C 1.3 -2.0 1.2
C 1.5 -0.6 0.7
C 0.4 0.0 0.0
Cl 1.7 -0.4 -2.3
C -0.9 -0.8 -0.2
O -1.0 -1.7 -1.0
S -2.1 -0.3 1.0
C -3.3 -1.6 0.6
C 0.3 1.5 -0.2
C 1.6 2.3 -0.0
C -0.5 1.9 -1.4
H 2.3 -2.4 1.6
H 0.9 -2.7 0.5
H 0.6 -2.0 2.1
H 2.0 -0.7 -0.4
H 2.1 0.1 1.2
H -2.9 -2.5 0.7
H -3.7 -1.5 -0.4
H -4.1 -1.4 1.3
H -0.4 1.8 0.7
H 1.4 3.3 -0.2
H 2.3 1.9 -0.8
H 2.0 2.1 1.0
H -0.7 3.0 -1.4
H -1.4 1.4 -1.6
H 0.2 1.7 -2.3

Product (Å), 8.6 kcal/mol from the start
C 1.8 -2.0 0.7
C 1.5 -0.5 0.6
C 0.4 0.1 0.3
Cl 1.1 -1.7 -3.0
C -0.9 -0.7 0.2
O -0.9 -1.7 -0.6
S -2.2 -0.2 1.2
C -3.4 -1.4 0.6
C 0.2 1.6 0.2
C 1.4 2.4 0.6
C -0.3 2.0 -1.2
H 2.4 -2.1 1.6
H 2.4 -2.3 -0.1
H 0.9 -2.5 0.8
H 0.3 -1.8 -1.9
H 2.4 0.1 0.7
H -3.1 -2.4 0.8
H -3.6 -1.3 -0.5
H -4.3 -1.2 1.2
H -0.6 1.9 0.9
H 1.2 3.5 0.5
H 2.2 2.2 -0.1
H 1.8 2.2 1.6
H -0.5 3.0 -1.3
H -1.2 1.4 -1.4
H 0.5 1.7 -1.9

Bond lengths, start to saddle to product (Å; atoms in order): C2-H15 1.09, 1.21, 3.10; C3-Cl4 1.79, 2.70, 3.85; Cl4-H15 2.79, 1.86, 1.30